Calculated relative energies of isomers, kcal/mol (gas phase, no zero-point energy; best shapes found)

isomer,energy
C=C[C@@H]1C[C@H]1C=O,0.0
C=C[C@@H]1C=C[C@@H]1O,15.5 ± 0.3
C=C[C@@H]1C[C@@H]2O[C@H]12,25.3 ± 0.3
C=CC1C[C]OC1,36.6 ± 0.3
C=CC1[CH-][O+]=CC1,44.8 ± 0.3

isomer,energy
C/C=C(/C[SiH2]O)C(C)C,0.0
C/C=C(/C)C(C)CO[SiH3],20.1 ± 0.6
C/C=C(/C[SiH3])C(C)CO,42.0 ± 0.6
CC[C@@]1([C@H](C)CO)C[SiH2]1,54.9 ± 0.7